Lowest calculated barriers found (gas phase, electronic energies; products apart, ions in contact; closed-shell steps only)

CCC(C)(OC)SSC

| product | barrier (kJ/mol) | reaction energy (kJ/mol) | kind |
|---|---|---|---|
| C/C=C(\C)OC.CSS | 212 ± 3 | 100 ± 3 |  |
| C/C=C(/C)OC.CSS | 215 ± 3 | 107 ± 3 |  |
| C=C(CC)OC.CSS | 216 ± 3 | 95 ± 3 |  |
| C=C(CC)SSC.CO | 301 ± 3 | 82 ± 3 | loss of methanol |
| C/C=C(/C)SSC.CO | 304 ± 3 | 73 ± 3 | loss of methanol |
| C/C=C(\C)SSC.CO | 306 ± 3 | 74 ± 3 | loss of methanol |
| COC(C)(C)CSSC | 349 ± 3 | 11 ± 3 |  |


BC(=C)O[SiH2]NC

| product | barrier (kJ/mol) | reaction energy (kJ/mol) | kind |
|---|---|---|---|
| CN[SiH2]OC1BC1 | 168 ± 2 | 88 ± 2 |  |


SOC1CSON1

| product | barrier (kJ/mol) | reaction energy (kJ/mol) | kind |
|---|---|---|---|
| O=CCSONS | 189 ± 2 | -12 ± 2 |  |
| C1=NOSC1.OS | 201 ± 2 | 28 ± 2 |  |
| O=[SH]C1CSON1 | 248 ± 3 | 26 ± 2 | [1,2] shift of a group |


COC(CCl)(OP)OC(C)C

| product | barrier (kJ/mol) | reaction energy (kJ/mol) | kind |
|---|---|---|---|
| CC(C)OP.COC(=O)CCl | 162 ± 3 | -9 ± 3 |  |
| C=CC.COC(O)(CCl)OP | 265 ± 3 | 74 ± 3 | loss of propene |
| COC(C)C.O=C(CCl)OP | 297 ± 3 | 12 ± 3 |  |
| COC(C)(OC(C)C)[O+]=P.[Cl-] | 305 ± 3 | 248 ± 9 | loss of chloride |
| C=O.CCC.O=C(CCl)OP | 359 ± 3 | 60 ± 3 |  |
| CO/C(CCl)=[O+]\C(C)C.O[PH-] | 410 ± 9 | 227 ± 9 |  |
| CC(C)OC(=O)OP.CCCl | 448 ± 9 | -81 ± 3 |  |